[1,4] shift of a group: 4 computed examples (electronic energies, gas phase; closed-shell steps only; from a machine-learned potential)

barrier, reaction energy in kcal/mol
CNC(=S)CC1(N=S)CO1>>C/[NH+]=C1/C/C(=N\[S-])OCS1  33 ± 2  -4 ± 2
C=C(C)SC(C)F>>C[CH-]/[S+]=C(/C)CF  72 ± 1  32 ± 1
CC([O-])=C=[N+]=O>>C/C(C#N)=[O+]/[O-]  76 ± 1  46 ± 1
CSCC(=N)[O-]>>CNC(=O)C[S-]  62 ± 1  -13 ± 1